Loss of ethanol, calculated (gas phase, no zero-point energy; products apart; closed-shell steps only)

(reaction energy, barrier; kJ/mol)
- CCOC(CC)(CO)CS → CC/C(=C\O)CS.CCO: +66 ± 3, 301 ± 3
- C=C(C(C)C)[C@](C)(S)[C@H](C)O → C=C(C(C)=S)C(C)C.CCO: +84 ± 3, 324 ± 3
- C/C=C/C(S)CCO → C/C=C/C=S.CCO: +71 ± 2, 343 ± 2
- C=C1CCCCC1(N)CCO → C=C1CCCCC1=N.CCO: +62 ± 3, 436 ± 3
- CCC(C)(C)CCO → CC=C(C)C.CCO: +83 ± 1, 472 ± 1